Computed reactions and their energies (electronic energies, gas phase; products apart; ±3 kJ/mol)

**NCOC1ON=C1F**

| product | reaction energy (kJ/mol) | kind |
|---|---|---|
| NCO/C=C(\F)N=O | +2 | ring opening |
| C=N.OC1ON=C1F | +74 |  |
| F[C@]12NCO[C@H]1ON2 | -67 |  |

**CSC(C=O)CC(C)=O**

| product | reaction energy (kJ/mol) | kind |
|---|---|---|
| CSC1=COC(C)(O)C1 | +18 |  |
| CS[C@H]1C=C(C)O[C@H]1O | +16 |  |
| C=C1C[C@H](SC)[C@H](O)O1 | +33 |  |
| CS/C(=C/O)CC(C)=O | +25 | [1,3] hydrogen shift |
| C=C(O)CC(C=O)SC | +58 | [1,3] hydrogen shift |